Calculated barriers (gas phase, electronic energies; relative to separate molecules; closed-shell steps only)

OCOC1=[S+][BH2-]1.SC=C=CCl
1. OCOC1[BH2-][S+]1/C(C=S)=C/Cl; activation energy 25.8 ± 0.8 kcal/mol  (addition)

CC(=C=O)CP.N#CCC=N
1. C/C(CP)=C(\O)N=C=CC=N; activation energy 37.4 ± 0.8 kcal/mol  (addition)
2. CC(CP)C(=O)/N=C\CC#N; activation energy 49.3 ± 0.8 kcal/mol  (addition)
3. CC(=C=O)CP/N=C/CC=N; activation energy 73.7 ± 0.8 kcal/mol  (addition)

N[C@H]1C[C@](O)(F)C1
1. F.NC1CC(=O)C1; activation energy 41.7 ± 0.5 kcal/mol  (loss of hydrogen fluoride)
2. F.NC1C=C(O)C1; activation energy 59.2 ± 0.5 kcal/mol  (loss of hydrogen fluoride)
3. CC(O)(F)CC=N; activation energy 62.2 ± 2.1 kcal/mol
4. CC(N)CC(=O)F; activation energy 73.4 ± 0.5 kcal/mol
5. NC1C=C(F)C1.O; activation energy 80.9 ± 0.5 kcal/mol  (loss of water)

CCN(CC)CO
1. C.C=NCC.C=O; activation energy 71.2 ± 0.5 kcal/mol
2. C=C.CCNCO; activation energy 71.6 ± 0.5 kcal/mol  (loss of ethylene)
3. CCN(C=O)CC.[H][H]; activation energy 71.7 ± 0.5 kcal/mol  (loss of hydrogen)
4. C=NCC.CCO; activation energy 94.0 ± 0.5 kcal/mol  (loss of ethanol)